[R]c1ccco1 with formic acid (addition): calculated barriers against R (gas phase, no zero-point energy; relative to separate molecules; lowest routes found)

R = 2-oxopropyl: CC(=O)Cc1ccco1.O=CO → CC(=O)CC1(OC=O)CC=CO1

R,barrier / kcal/mol,reaction energy / kcal/mol
ethyl,33.0 ± 0.4,-0.6 ± 0.4
aminomethyl,32.0 ± 0.7,-1.6 ± 0.7
trimethylsilyl,34.6 ± 0.8,+6.3 ± 0.8
ethynyl,41.7 ± 0.4,+7.0 ± 0.4
trifluoromethoxy,33.5 ± 0.9,-6.4 ± 0.9
benzyl,33.7 ± 0.6,-1.0 ± 0.6
2-hydroxyethyl,34.5 ± 0.5,+1.5 ± 0.4
2-oxopropyl,35.9 ± 0.5,-0.2 ± 0.5
chloro,38.3 ± 0.6,-1.8 ± 0.6